Lowest calculated barriers found (gas phase, no zero-point energy; products apart; ±3 kJ/mol)

From C=C(C)C(=O)/C=C\C(O)F
- C=C(C)[C@@]1(O)C=C[C@@H](F)O1: activation energy 176 kJ/mol; ΔE = -1 kJ/mol
- C=C(C)/C(O)=C/C=C(/O)F: activation energy 182 kJ/mol; ΔE = 26 kJ/mol  ([1,5] hydrogen shift)
- C=C(C)C(=O)/C=C\C=O.F: activation energy 200 kJ/mol; ΔE = 45 kJ/mol  (loss of hydrogen fluoride)
- C=CC(=O)C(=C)C.O=CF: activation energy 374 kJ/mol; ΔE = 36 kJ/mol